Lowest calculated barriers found (gas phase, no zero-point energy; products apart, ions in contact; closed-shell steps only; machine-learned potential)

# C=C=N[C@H](C)C[C@@H](C)N
→ C/C=C/C(C)N.CC#N: activation energy 39.3 ± 0.7 kcal/mol; ΔE -7.0 ± 0.6 kcal/mol
→ C=C1N[C@H](C)C[C@@H](C)N1: activation energy 45.6 ± 0.6 kcal/mol; ΔE -22.0 ± 0.6 kcal/mol
→ CC#[N+][C-](C)CC(C)N: activation energy 66.3 ± 0.6 kcal/mol; ΔE +19.2 ± 0.6 kcal/mol
→ CC1=N[C@H](C)C[C@@]1(C)N: activation energy 70.3 ± 0.6 kcal/mol; ΔE -30.8 ± 0.6 kcal/mol
→ [C-]#[N+][C@H](C)C[C@@H](C)NC: activation energy 91.4 ± 0.7 kcal/mol; ΔE -1.2 ± 0.6 kcal/mol

---

# C=C1COC(C)OC1(C)C
→ C=C(C)C(C)(C)OC(C)=O: activation energy 55.0 ± 0.4 kcal/mol; ΔE -16.8 ± 0.4 kcal/mol
→ C=COC(C)(C)C(=C)CO: activation energy 69.4 ± 0.4 kcal/mol; ΔE +20.0 ± 0.4 kcal/mol
→ C[C@H]1OC[C@@]2(C)C[C@@]2(C)O1: activation energy 86.8 ± 2.0 kcal/mol; ΔE +6.4 ± 0.4 kcal/mol
→ CC1(C)O[C@H]2CC[C@H]1CO2: activation energy 127.5 ± 0.4 kcal/mol; ΔE +115.1 ± 0.4 kcal/mol
→ C=C1CO[C@H](C)O[C@@H](C)C1: activation energy 136.8 ± 0.5 kcal/mol; ΔE +2.0 ± 0.4 kcal/mol

---

# O=C1CCN=C(S)C1P
→ O=C1CCNC(=S)C1P: activation energy 26.4 ± 0.6 kcal/mol; ΔE -9.8 ± 0.6 kcal/mol
→ O[C@]12CCN=C(S)[C@H]1P2: activation energy 45.6 ± 0.7 kcal/mol; ΔE +9.2 ± 0.7 kcal/mol
→ O/C(=C/P)CCN=C=S: activation energy 51.2 ± 0.6 kcal/mol; ΔE +8.5 ± 0.6 kcal/mol
→ O=C1CCN[C@]2(S)P[C@H]12: activation energy 63.8 ± 2.1 kcal/mol; ΔE +7.6 ± 0.6 kcal/mol
→ O=CCC/N=C(/S)C=P: activation energy 67.7 ± 0.6 kcal/mol; ΔE +24.4 ± 0.6 kcal/mol
→ CC/N=C(/S)C=P.[C-]#[O+]: activation energy 81.3 ± 0.7 kcal/mol; ΔE +27.1 ± 0.6 kcal/mol

---

# N#CC(=S)OC1=CN1
→ N=C1C(=S)OC12C=N2: activation energy 31.9 ± 0.7 kcal/mol; ΔE -32.1 ± 0.6 kcal/mol
→ N#CC#[S+].[O-]C1=CN1: activation energy 33.8 ± 2.1 kcal/mol; ΔE +22.0 ± 2.1 kcal/mol

---

# C=NO[C@H](C)S[C@@H](N)CC
→ C=NOC(C)S.CCC=N: activation energy 42.4 ± 0.7 kcal/mol; ΔE +20.4 ± 0.7 kcal/mol
→ CC[C@@H]1NCNO[C@H](C)S1: activation energy 54.8 ± 0.7 kcal/mol; ΔE -3.8 ± 0.7 kcal/mol
→ C=CSC(N)CC.CN=O: activation energy 62.1 ± 0.7 kcal/mol; ΔE +32.0 ± 0.7 kcal/mol

---

# CC[C@](C)(NC)[C@@H]1C[SiH2]1
→ C=CC(C)(CC)[NH+](C)[SiH2-]: activation energy 39.1 ± 0.7 kcal/mol; ΔE +11.6 ± 0.6 kcal/mol
→ CCC(C)(CC=[SiH2])NC: activation energy 62.6 ± 0.6 kcal/mol; ΔE +8.6 ± 0.6 kcal/mol
→ CNC1(C)CC[SiH2]CC1: activation energy 72.2 ± 0.6 kcal/mol; ΔE -36.2 ± 0.6 kcal/mol
→ CN[C@@]1(C)CC[SiH2][C@H]1C: activation energy 73.0 ± 0.6 kcal/mol; ΔE -31.3 ± 0.6 kcal/mol

---

# OC1=C2CON2N1
→ N=C(O)C1=NOC1: activation energy 5.9 ± 0.5 kcal/mol; ΔE -70.6 ± 0.5 kcal/mol
→ OC12NN=C1CO2: activation energy 12.7 ± 2.1 kcal/mol; ΔE -32.2 ± 0.5 kcal/mol
→ [O-]CC1=N[NH+]=C1O: activation energy 12.9 ± 2.1 kcal/mol; ΔE -0.5 ± 2.1 kcal/mol
→ O=C1NN=C1CO: activation energy 18.0 ± 2.1 kcal/mol; ΔE -80.0 ± 0.5 kcal/mol
→ O=C1NN2OCC12: activation energy 43.1 ± 0.5 kcal/mol; ΔE -48.9 ± 0.5 kcal/mol

---

# C=COPO
→ CC=O.O=P: activation energy 29.4 ± 0.4 kcal/mol; ΔE +28.6 ± 0.4 kcal/mol
→ C=CO.O=P: activation energy 45.8 ± 0.4 kcal/mol; ΔE +37.9 ± 0.4 kcal/mol
→ O=CCPO: activation energy 46.1 ± 0.4 kcal/mol; ΔE +3.0 ± 0.3 kcal/mol
→ OP1CCO1: activation energy 53.8 ± 0.4 kcal/mol; ΔE -8.4 ± 0.3 kcal/mol
→ CC1OP1O: activation energy 54.6 ± 0.3 kcal/mol; ΔE -5.0 ± 0.3 kcal/mol
→ C=COP=O.[H][H]: activation energy 62.8 ± 0.4 kcal/mol; ΔE +9.9 ± 0.3 kcal/mol